Calculated relative energies of isomers, kJ/mol (electronic energies, gas phase; best shapes found; ±3 kJ/mol)

isomer,energy
CC(=O)NC1CCCC1=O,0
C/C(O)=N\C1CCCC1=O,57
C=CCC(=O)CNC(C)=O,80
CC(=O)N/C=C/CCC=O,91
CC(=O)NCCCC=C=O,96
CC1=N[C@@H]2CCC[C@@]2(O)O1,108
CCCC(=O)/C=N\C(C)=O,115
C=CC(NC(C)=O)C(=C)O,129

---

isomer,energy
O=C(Cl)/C(O)=C/O,0
O=CC(O)C(=O)Cl,19
O=C=C(O)C(O)Cl,119
O=C1[C@@H](O)[C@]1(O)Cl,213

---

isomer,energy
O=C1[C@@H](CCl)CC[C@H]1c1ccco1,0
OC1=C(c2ccco2)CCC1CCl,16
O=C1/C(=C2\C=CCO2)CCC1CCl,23
ClC[C@H]1CCC2=C1O[C@@H]1C=CO[C@H]21,86
O=C[C@]1(CCl)CC[C@H]1c1ccco1,98
C=C=CC(=O)[C@@H]1CC[C@H](CCl)C1=O,107

---

isomer,energy
O=C1[C@H](O)CC[C@@H]1c1ccncc1,0
CCC(C(=O)C=O)c1ccncc1,44
O[C@@H]1CC[C@]2(c3ccncc3)O[C@H]12,80
C=CC(O)C(=O)/C=C1/C=CN=CC1,168